Lowest calculated barriers found (gas phase, electronic energies; products apart; ±0.6 kcal/mol)

Reactions of C/N=N\C(C)OC=N
1. C[C]/N=N/C.NC=O; reaction energy 15 kcal/mol, Ea = 38 kcal/mol